Loss of ethane, calculated (electronic energies, gas phase; products apart; closed-shell steps only; from a machine-learned potential)

reaction energy, barrier in kcal/mol
C/C=C1/C(N)C=NOP1CC | C=CC1=PON=CC1N.CC | 22 ± 1 | 71 ± 1
CCC1CNC(C)=N1 | CC.CC1=NCC=N1 | 18 ± 1 | 81 ± 1
CC[C@@H]1C[C@@H](Cl)C(Cl)=N1 | CC.ClC1=C(Cl)N=CC1 | 26 ± 1 | 85 ± 1
CCC(O)(O)ON | CC.NOC(=O)O | 1 ± 1 | 87 ± 1
CC[C@@H](O)[C@H](N)[SiH](C)C | CC.C[SiH](C)C(N)C=O | 12 ± 1 | 88 ± 1
C=C(CC)/C(C)=N\C | C=C=C(C)N=C.CC | 37 ± 1 | 90 ± 1
CCC(O)(F)C#CCF | CC.O=C(F)C#CCF | 9 ± 1 | 90 ± 1
CCC1(C)COO1 | CC.CC1=COO1 | 27 ± 1 | 94 ± 2